Calculated reactions (gas phase, no zero-point energy; relative to separate molecules; machine-learned potential, ±3 kJ/mol)

C[C@H](BO)C[C@@H](C)O
  C[C@@H]1C[C@H](C)B(O)O1.[H][H]   barrier 119 kJ/mol
  CCCC(C)OBO   barrier 195 kJ/mol
  BO.C=CCC(C)O   barrier 209 kJ/mol
  C=CCC(C)BO.O   barrier 225 kJ/mol
  CCCC(C)B(O)O   barrier 245 kJ/mol
  C/C=C/C(C)BO.O   barrier 308 kJ/mol
  CC(C)BO.CC=O   barrier 378 kJ/mol
C=CN(C)C.NC(=O)CCl
  CN(C)C(Cl)CCC(N)=O   barrier 217 kJ/mol
  CN(C)CCOC(=N)CCl   barrier 220 kJ/mol
  CN(C)CCO/C(N)=C/Cl   barrier 234 kJ/mol
  CN(C)C(CCl)CC(N)=O   barrier 242 kJ/mol
  C=CN(C)CC(N)(O)CCl   barrier 313 kJ/mol
  C/N=C/CC(N)(CCl)OC   barrier 352 kJ/mol